Calculated reactions (gas phase, no zero-point energy; closed-shell steps only; machine-learned potential, ±0.6 kcal/mol)

F[C@H:4]1C(=[O:3])CC[C@@H:2]1[CH3:1] → F/[CH:4]=C(\CC[CH:2]=[CH2:1])[OH:3] (rearrangement): broken C1–H5, C2–C4; formed O3–H5; activation energy 71.0 kcal/mol

C[C@H]1C[CH2:1]C(=[O:2])[C@@H]1F → C[C@H]1C[CH:1]=C([OH:2])[C@@H]1F ([1,3] hydrogen shift): broken C1–H3; formed O2–H3; activation energy 78.0 kcal/mol

C[C@H]1CCC(=[O:1])[C@@H:2]1F → CC1CCC([OH:1])=[C:2]1F ([1,3] hydrogen shift): broken C2–H3; formed O1–H3; activation energy 83.6 kcal/mol

C[C@H]1C[CH2:1][C:2](=O)[C@@H:3]1F → CC(C[CH3:1])[C:3](F)=[C:2]=O (rearrangement): broken C1–C2, C3–H4; formed C1–H4; activation energy 84.5 kcal/mol

C[C@@H]1[C@@H](F)[C:3](=O)[CH2:2][CH2:1]1 → C[C@H]([C@@H](F)[CH:3]=O)[CH:1]=[CH2:2] (rearrangement): broken C1–H4, C2–C3; formed C3–H4; activation energy 89.2 kcal/mol